Loss of hydrogen cyanide, calculated barrier (gas phase, electronic energies; closed-shell steps only; machine-learned potential)

(barrier; eV)
C=C/C=C(/CCl)C(=O)ON=C | C#N.C=C/C=C(/CCl)C(=O)O | 1.47 ± 0.03
C=NN(C=O)CBr | C#N.O/C=N/CBr | 2.26 ± 0.02
C=N/C(=C/C)C(=C)CC | C#N.CC=C=C(C)CC | 2.41 ± 0.03
C=NN(C=O)CBr | C#N.O/C=N\CBr | 2.71 ± 0.02
CN(C=N)C(C)(N)CCN | C#N.CNC(C)(N)CCN | 2.77 ± 0.03
C=NC1(C)COCO1 | C#N.CC1COCO1 | 3.35 ± 0.09
CCC#CCC=N | C#N.CC#CCC | 4.27 ± 0.02